Calculated reactions, lowest barriers found (gas phase, no zero-point energy; products in contact)

reaction, reaction energy, barrier (kcal/mol)
CC1(C)OC=C1CCl >> CC(C)=C(C=O)CCl  -21.0 ± 0.6  27.6 ± 0.6
CC1(C)OC=C1CCl >> C=C1C(Cl)OC1(C)C  -4.2 ± 0.6  35.8 ± 0.6
CC1(C)OC=C1CCl >> C=C1C=[O+]C1(C)C.[Cl-]  38.0 ± 0.6  40.3 ± 0.6
C=N/C(=C\O)C(=C)[SiH3] >> C=C([SiH3])/C(C=O)=N/C  -2.6 ± 0.6  31.6 ± 0.6
C=N/C(=C\O)C(=C)[SiH3] >> C=C([SiH2-])/C(C=[OH+])=N\C  39.8 ± 2.1  47.5 ± 2.1